Isomers by computed energy, kcal/mol (gas phase, electronic energies; best shapes found; from a machine-learned potential, ±0.6 kcal/mol)

CC/C(CN)=C(/C)[SiH2]S  0
CC[C@@H](CN)[C@@]1(C)[SiH2]S1  6
CC[C@@]1([C@H](C)[SiH2]S)CN1  11

O=C1N=C(O)C(Cl)N1  0
N=C(Cl)C(O)N=C=O  18
N=C(Cl)C(=O)/N=C/O  24

C#C/C(C)=N\N  0
C=C=C(C)N=N  7
C#CC(=C)NN  12

C[C@@H]1SB(CO)C[C@H]1F  0
C[C@H]1[C@H](F)CB(S)[C@@H]1O  2
C[C@@H]1OCB(S)C[C@H]1F  5
C/C=C(\F)CB(S)CO  17
CC[C@@]1(F)CB(S)[C@@H]1O  21